Loss of hydrogen fluoride: 6 computed examples (electronic energies, gas phase; products apart, ions in contact; closed-shell steps only; from a machine-learned potential, ±2 kJ/mol)

barrier, reaction energy in kJ/mol
CCC/C(F)=C\C=N → CCC=C=CC=N.F: 321, 106
CC1(F)OCS1 → CC1=[S+][CH-]O1.F: 225, 208
COC(N)(F)C(=O)C(C)C → COC(=N)C(=O)C(C)C.F: 146, 29
OC(=[OH+])CC(F)F → F.OC(=[OH+])/C=C\F: 247, 24
CC(N)(F)C#CCOO → CC(N)=C=C=COO.F: 208, 84
COC(C)/N=C(/C)F → C=C=NC(C)OC.F: 228, 126